Calculated barriers for different R in [R]NC(C)=O with phosphaethene (addition) (gas phase, no zero-point energy; relative to separate molecules; lowest routes found; ±3 kJ/mol)

R = acetamido: C=P.CC(=O)NNC(C)=O → CPN(NC(C)=O)C(C)=O

| R | barrier (kJ/mol) | reaction energy (kJ/mol) |
|---|---|---|
| cyclopropyl | 155 | -130 |
| methylsulfonyl | 164 | -131 |
| H | 159 | -140 |
| acetamido | 151 | -136 |
| methylsulfinyl | 161 | -138 |
| dihydroxyboryl | 197 | -117 |
| cyanomethyl | 165 | -134 |
| tert-butyl | 162 | -101 |